Easiest reactions found, calculated (gas phase, electronic energies; reactants and products apart; closed-shell steps only; machine-learned potential)

Reactions of CC/N=C(\N)S
1. CCNC(N)=S; Ea = 96 ± 2 kJ/mol, energy change -63 ± 2 kJ/mol  ([1,3] hydrogen shift)
Reactions of CC1=NCCO1.C[C@H]1O[C@@]1(C)S
1. C/C(=N/CCO)S[C@]1(C)O[C@@H]1C; Ea = 165 ± 4 kJ/mol, energy change -15 ± 4 kJ/mol
Reactions of C=CC(C)C(=N)CC
1. C/C=C/C.CCC#N; Ea = 179 ± 2 kJ/mol, energy change 14 ± 2 kJ/mol
2. C/C=C\C.CCC#N; Ea = 188 ± 2 kJ/mol, energy change 18 ± 2 kJ/mol
3. CC[C@]12NC[C@H]1[C@H]2C; Ea = 339 ± 9 kJ/mol, energy change 112 ± 2 kJ/mol
4. CCC1=NCCC1C; Ea = 364 ± 2 kJ/mol, energy change -71 ± 2 kJ/mol
5. CCC1=N[C@H](C)[C@@H]1C; Ea = 369 ± 2 kJ/mol, energy change 16 ± 2 kJ/mol
6. C[C@H]1CCC(=N)[C@@H]1C; Ea = 387 ± 3 kJ/mol, energy change -81 ± 2 kJ/mol
7. C[C@@H]1[C@@H](C)C(=N)[C@H]1C; Ea = 390 ± 2 kJ/mol, energy change -4 ± 2 kJ/mol
8. C=CCC.CCC#N; Ea = 398 ± 3 kJ/mol, energy change 24 ± 2 kJ/mol
9. C=CC(C)C#N.CC; Ea = 415 ± 2 kJ/mol, energy change 24 ± 2 kJ/mol  (loss of ethane)
Reactions of C=C/N=C/OC.NSC(O)[SiH3]
1. C=CN[C@H](OC)O[C@H]([SiH3])SN; Ea = 156 ± 3 kJ/mol, energy change -35 ± 3 kJ/mol  (addition)
2. COC/N=C/C[SiH2]C(O)SN; Ea = 209 ± 3 kJ/mol, energy change -86 ± 3 kJ/mol  (addition)
3. CO/C=N/CC[SiH2]C(O)SN; Ea = 210 ± 3 kJ/mol, energy change -127 ± 3 kJ/mol  (addition)
4. C/C=N/[C@H](OC)[SiH2][C@H](O)SN; Ea = 222 ± 9 kJ/mol, energy change -75 ± 3 kJ/mol  (addition)
5. C=C/N=C/OC([SiH3])SN.CO; Ea = 246 ± 3 kJ/mol, energy change 4 ± 3 kJ/mol
Reactions of C=C(N)C=O.CC(O)(F)BO
1. C=C(N)COB(O)C(C)(O)F; Ea = 64 ± 3 kJ/mol, energy change -200 ± 3 kJ/mol  (addition)
2. C[C@](F)(BO)O[C@@](C)(N)C=O; Ea = 127 ± 3 kJ/mol, energy change -32 ± 3 kJ/mol  (addition)
Reactions of C/C([SiH3])=N\C1(C)CSNO1
1. C=C(CSNO)/N=C(\C)[SiH3]; Ea = 255 ± 3 kJ/mol, energy change 44 ± 3 kJ/mol
2. C[C@H]1[SiH2]N1[C@@]1(C)CSNO1; Ea = 258 ± 3 kJ/mol, energy change -3 ± 3 kJ/mol
3. C.C=C([SiH3])/N=C1/CSNO1; Ea = 329 ± 3 kJ/mol, energy change 68 ± 3 kJ/mol  (loss of methane)
Reactions of CC[C@]1(S)C(=N)[C@H](O)[C@@H]1N
1. CCC(S)(C=N)/C(N)=C/O; Ea = 148 ± 3 kJ/mol, energy change -17 ± 3 kJ/mol
2. CC/C(S)=C\N.N=C=CO; Ea = 246 ± 3 kJ/mol, energy change 152 ± 3 kJ/mol  (retro-[2+2] cycloaddition)
Reactions of NCC1(Cl)C=NCC1
1. Cl.NCC1=CN=CC1; Ea = 190 ± 2 kJ/mol, energy change 66 ± 2 kJ/mol  (loss of hydrogen chloride)
2. Cl.NCC1=CCN=C1; Ea = 202 ± 2 kJ/mol, energy change 60 ± 2 kJ/mol  (loss of hydrogen chloride)
3. Cl.N/C=C1/C=NCC1; Ea = 202 ± 3 kJ/mol, energy change 40 ± 2 kJ/mol  (loss of hydrogen chloride)
4. C=N.ClC1=CNCC1; Ea = 228 ± 2 kJ/mol, energy change 135 ± 2 kJ/mol
5. NC[C@H]1C=NC[C@H]1Cl; Ea = 270 ± 3 kJ/mol, energy change 12 ± 2 kJ/mol
6. Cl[C@]12CCN[C@H]1NC2; Ea = 290 ± 2 kJ/mol, energy change 51 ± 2 kJ/mol
7. [C-]#[N+]CCC(Cl)CN; Ea = 324 ± 2 kJ/mol, energy change 68 ± 2 kJ/mol
8. C=N.ClC1C=NCC1; Ea = 441 ± 2 kJ/mol, energy change 105 ± 2 kJ/mol